Computed reactions, easiest found (gas phase, no zero-point energy; reactants and products apart; machine-learned potential)

reaction, barrier, reaction energy (kJ/mol)
C/C=C\C(=O)N(O)CCC>>CC/C=C(/[O-])[N+](=O)CCC,216 ± 3,+157 ± 9
C/C=C\C(=O)N(O)CCC>>C/C=C\C(O)=N/O.C=CC,254 ± 3,+121 ± 3
C/C=C\C(=O)N(O)CCC>>C/C=C\C(=O)/N=C\CC.O,300 ± 3,-68 ± 3
C/C=C\C(=O)N(O)CCC>>C/C=C\O.CCCN=C=O,315 ± 9,-75 ± 3
C/C=C\C(=O)N(O)CCC>>CC=C=C=O.CCCNO,335 ± 3,+226 ± 3
CNP(C=N)C(O)=C(C)C>>C=C(C)[C@@]1(O)[C@@H](N)P1NC,192 ± 3,+54 ± 3
CNP(C=N)C(O)=C(C)C>>CNP1CNC(C)(C)C1=O,254 ± 3,-58 ± 3
BrCC1=CC1.CC(O)(P)OP>>C[C@@](O)(OP)P[C@H]1C[C@@H]1CBr,168 ± 3,-229 ± 3
BrCC1=CC1.CC(O)(P)OP>>C[C@@](O)(OP)P[C@@H]1C[C@H]1CBr,230 ± 4,-233 ± 3